Computed reactions, easiest found (electronic energies, gas phase; reactants and products apart; machine-learned potential)

CBC.CC(C)(C)CC(=O)Cl

| product | reaction energy (kcal/mol) | barrier (kcal/mol) |
|---|---|---|
| CB(C)Cl.CC(C)(C)CC=O | -26.7 ± 0.8 | 9.4 ± 0.8 |
| CBOC(C)(Cl)CC(C)(C)C | -34.8 ± 0.8 | 24.9 ± 0.8 |
| CBCl.CC(=O)CC(C)(C)C | -21.1 ± 0.8 | 32.3 ± 0.8 |
| C.CBCC(C)(C)CC(=O)Cl | 0.4 ± 0.8 | 39.2 ± 0.8 |
| CC(C)(C)CC=O.CCBCl | -11.3 ± 0.8 | 39.8 ± 0.8 |
| CB(C)Cl.CC(=O)C(C)(C)C | -33.2 ± 0.8 | 67.8 ± 0.8 |

O=C(Cl)Cc1ccc(F)cc1.c1c[nH]cn1

| product | reaction energy (kcal/mol) | barrier (kcal/mol) |
|---|---|---|
| O=C(Cl)C[C@@]12C=C[C@@](F)(C=C1)[C@H]1NC=N[C@H]12 | 15.0 ± 1.1 | 40.7 ± 1.1 |

C#[N+][O-].O=C(Cl)CC1CCC1

| product | reaction energy (kcal/mol) | barrier (kcal/mol) |
|---|---|---|
| O=C(CC1CCC1)O/N=C\Cl | -29.9 ± 0.8 | 24.4 ± 0.8 |

CCC(Cl)C1(C)CCCCC1

| product | reaction energy (kcal/mol) | barrier (kcal/mol) |
|---|---|---|
| C/C=C/C1(C)CCCCC1.Cl | 23.7 ± 0.8 | 51.9 ± 0.8 |
| C.CCC(Cl)=C1CCCCC1 | 18.4 ± 0.8 | 90.8 ± 2.1 |

BO.NCCC(=O)Cl

| product | reaction energy (kcal/mol) | barrier (kcal/mol) |
|---|---|---|
| NCCC(Cl)OBO | -44.2 ± 0.6 | 19.7 ± 0.6 |
| BOC(=O)CCN.Cl | 0.2 ± 0.6 | 29.8 ± 0.6 |
| NCC(BO)C(=O)Cl.[H][H] | -0.8 ± 0.6 | 42.2 ± 0.6 |
| BOC(O)(Cl)CCN | 0.4 ± 0.6 | 47.2 ± 0.6 |

C=CC(=C)C.O=C(Cl)CC1CCC1

| product | reaction energy (kcal/mol) | barrier (kcal/mol) |
|---|---|---|
| CC1=CCC(Cl)(CC2CCC2)OC1 | -18.1 ± 0.9 | 33.2 ± 0.9 |
| C=C(C)C(C)O/C(Cl)=C\C1CCC1 | 4.4 ± 0.9 | 43.6 ± 0.9 |

CS.O=C(Cl)CCl

| product | reaction energy (kcal/mol) | barrier (kcal/mol) |
|---|---|---|
| CSC(=O)CCl.Cl | -9.2 ± 0.5 | 17.8 ± 0.5 |
| CSC(O)(Cl)CCl | -7.9 ± 0.5 | 36.2 ± 0.5 |
| COC(S)(Cl)CCl | 1.0 ± 0.5 | 72.6 ± 0.5 |

CSC(C)=C=C1CCC1C

| product | reaction energy (kcal/mol) | barrier (kcal/mol) |
|---|---|---|
| C=S.CC#C[C@H]1CC[C@H]1C | 28.8 ± 0.7 | 44.6 ± 0.7 |
| CS/C(C)=C/C1=CCC1C | -11.1 ± 0.7 | 83.8 ± 0.7 |

CC(=O)Cl.N

| product | reaction energy (kcal/mol) | barrier (kcal/mol) |
|---|---|---|
| CC(N)=O.Cl | -8.8 ± 0.3 | 12.4 ± 0.3 |
| CC(N)(O)Cl | -4.9 ± 0.3 | 33.8 ± 0.4 |

C=C/C=C\OC.C=CCC(=O)Cl

| product | reaction energy (kcal/mol) | barrier (kcal/mol) |
|---|---|---|
| CO[C@H]1C=CCC[C@@H]1CC(=O)Cl | -43.5 ± 0.8 | 24.1 ± 0.8 |

Cc1ccc(CC(=O)Cl)cc1.NN

| product | reaction energy (kcal/mol) | barrier (kcal/mol) |
|---|---|---|
| Cc1ccc(CC(=O)NN)cc1.Cl | -15.8 ± 0.9 | 9.5 ± 0.9 |
| Cc1ccc(CC(O)(Cl)NN)cc1 | -9.3 ± 0.9 | 28.2 ± 0.9 |
| Cc1ccc(C)cc1.NNC(=O)Cl | -12.1 ± 0.9 | 65.8 ± 0.9 |
| CC1(NN)C=CC(CC(=O)Cl)=CC1 | 13.0 ± 0.9 | 67.4 ± 0.9 |

C=C/C=C/OC.CS(=O)(=O)CC(=O)Cl

| product | reaction energy (kcal/mol) | barrier (kcal/mol) |
|---|---|---|
| COC=C=CCC(O)(Cl)CS(C)(=O)=O | 4.3 ± 1.0 | 40.9 ± 1.0 |
| CO/C=C/CCOS(C)(=O)=CC(=O)Cl | 14.8 ± 1.0 | 53.7 ± 1.0 |
| C=CCC(OC)OS(=C)(=O)CC(=O)Cl | 29.8 ± 1.0 | 57.1 ± 1.0 |